Calculated reaction energies (gas phase, electronic energies; products apart; closed-shell steps only; machine-learned potential)

C/C=N/C(=C=NSC)C(C)=O
* C/C=N/C(C#N)C(C)=O.C=S, ΔE = 7 ± 3 kJ/mol
* CS/N=C1/C(C(C)=O)=NC1C, ΔE = -10 ± 3 kJ/mol  (ring closure (ring of 4))
* C=C/N=C(\C=N/SC)C(C)=O, ΔE = -13 ± 3 kJ/mol  ([1,5] hydrogen shift)


C/C(CN)=C(\O)C#CSN=N
* CC1=C(O)C([C]SN=N)NC1, ΔE = 82 ± 3 kJ/mol
* CC1=C([O-])C=C(SN=N)[NH2+]C1, ΔE = 15 ± 3 kJ/mol


[N-]=[N+]=CCl
* C#[N+][N-]Cl, ΔE = 166 ± 1 kJ/mol  ([1,3] shift of a group)
* Cl.[C]=[N+]=[N-], ΔE = 305 ± 8 kJ/mol  (loss of hydrogen chloride)


COC(C)C(F)=C=O
* CO/C(C)=C(\F)C=O, ΔE = -66 ± 2 kJ/mol  ([1,3] hydrogen shift)
* C/C=C(\F)C=O.C=O, ΔE = -22 ± 2 kJ/mol  (loss of formaldehyde)
* C[C@@H]1OC[C@@]1(F)C=O, ΔE = -59 ± 2 kJ/mol
* C/C=C(/F)C=O.C=O, ΔE = -11 ± 2 kJ/mol  (loss of formaldehyde)
* C=CC(F)=C=O.CO, ΔE = 67 ± 2 kJ/mol  (loss of methanol)
* C=COC.OC#CF, ΔE = 256 ± 2 kJ/mol